Calculated reactions, lowest barriers found (gas phase, electronic energies)

O=C=C=C(S)CC1CS1

| product | barrier (eV) | reaction energy (eV) | kind |
|---|---|---|---|
| O=C=CC(=S)CC1CS1 | 1.13 ± 0.03 | -0.81 ± 0.03 | [1,3] hydrogen shift |
| OC#CC(=S)CC1CS1 | 2.02 ± 0.03 | 0.76 ± 0.03 | [1,5] hydrogen shift |
| O=C=C=C(S)/C=C/CS | 2.42 ± 0.03 | 0.07 ± 0.03 |  |
| C=C(S)CC(S)=C=C=O | 2.58 ± 0.09 | 0.10 ± 0.03 |  |